Calculated reaction energies (electronic energies, gas phase; reactants and products apart; from a machine-learned potential, ±0.7 kcal/mol)

Start: CCN1CC(Cl)BCN1C

| product | reaction energy (kcal/mol) |
|---|---|
| CCN1CC(BCl)CN1C | -29 |
| C=NCBC(Cl)CNCC | -8 |
| C=C.CN1CBC(Cl)CN1 | +20 |

Start: O=C(F)C1(S)CCOC1

| product | reaction energy (kcal/mol) |
|---|---|
| F.O=C1SC12CCOC2 | +26 |
| O[C@]1(F)S[C@]12CCOC2 | +19 |
| CCOCC(=S)C(=O)F | +19 |
| C1=COCC1.O=C(F)S | +20 |
| C=CC(S)(CO)C(=O)F | +9 |
| COCCC(=S)C(=O)F | +18 |

Start: C1PC2SN2S1.S=C1CC=CS1

| product | reaction energy (kcal/mol) |
|---|---|
| C1=CS[C@H](SP2CSN3S[C@@H]32)C1 | -35 |